Lowest calculated barriers found (gas phase, no zero-point energy; products apart, ions in contact; closed-shell steps only)

# C[B-]1(C(=O)C2CS2)[O+]=C1N

| product | barrier (kcal/mol) | reaction energy (kcal/mol) |
|---|---|---|
| CB(C(=N)O)C(=O)C1CS1 | 46.8 ± 0.7 | 12.2 ± 0.7 |
| C=C(S)C(=O)[B-]1(C)[O+]=C1N | 57.9 ± 2.1 | 6.0 ± 0.7 |

# O=C(S)C(=O)CP

| product | barrier (kcal/mol) | reaction energy (kcal/mol) |
|---|---|---|
| O=C1SC1(O)CP | 28.8 ± 0.5 | 15.7 ± 0.5 |
| O=C(CP)C(O)=S | 35.8 ± 0.5 | 1.4 ± 0.5 |
| O=C1CPC1=O.S | 59.2 ± 0.5 | 23.4 ± 0.5 |
| O=C1CPOC1S | 69.6 ± 0.5 | -9.0 ± 0.5 |
| O=C(S)/C(O)=C/P | 69.9 ± 0.5 | 4.7 ± 0.5 |

# CC(Br)N(C)O

| product | barrier (kcal/mol) | reaction energy (kcal/mol) |
|---|---|---|
| C/N=C(/C)Br.O | 64.8 ± 0.4 | -25.3 ± 0.4 |
| C/N=C(\C)Br.O | 68.1 ± 0.4 | -18.3 ± 0.4 |

# C=C(O)OC(C)(Br)CC

| product | barrier (kcal/mol) | reaction energy (kcal/mol) |
|---|---|---|
| Br.C=C(O)O/C(C)=C/C | 25.6 ± 0.7 | 22.1 ± 0.7 |
| Br.C=C(O)OC(=C)CC | 37.6 ± 0.7 | 22.2 ± 0.7 |
| C/C=C(/C)Br.CC(=O)O | 39.1 ± 0.6 | -11.4 ± 0.6 |
| C/C=C(\C)Br.CC(=O)O | 40.2 ± 0.6 | -10.0 ± 0.6 |
| C=C(Br)CC.CC(=O)O | 40.4 ± 0.7 | -8.8 ± 0.6 |
| CCC(C)(Br)OC(C)=O | 51.3 ± 0.6 | -24.4 ± 0.6 |
| C=C(O)OC(C)(C)CBr | 53.6 ± 0.7 | 1.3 ± 0.6 |

# C#CC(N)(N)C(C)NOC

| product | barrier (kcal/mol) | reaction energy (kcal/mol) |
|---|---|---|
| C/C=N\OC.C=C=C(N)N | 43.6 ± 0.7 | 6.3 ± 0.7 |
| C=C=C(N)N.C=CNOC | 54.6 ± 0.7 | 21.5 ± 0.7 |
| C#CC(N)(N)C(C)=N.CO | 58.5 ± 0.7 | -21.8 ± 0.7 |
| C#CC(N)=[NH2+].CC=N.C[O-] | 65.8 ± 2.1 | 54.5 ± 2.1 |
| C#CC(N)(N)C(C)N.C=O | 72.1 ± 0.7 | -22.6 ± 0.7 |
| C#CC(N)(N)C(NC)OC | 87.8 ± 0.7 | -27.8 ± 0.7 |

# CC(C)=CC1NN1

| product | barrier (kcal/mol) | reaction energy (kcal/mol) |
|---|---|---|
| CC(C)=C[CH-][NH+]=N | 42.8 ± 2.1 | 0.0 ± 0.5 |
| C=C(C)/C=C/NN | 81.4 ± 0.6 | -8.8 ± 0.5 |